Calculated reaction path (electronic energies, gas phase; from a machine-learned potential, ±0.6 kcal/mol)

CC(C)C#CC(F)CC#N → C=C=NC(=C=CF)C(C)C ([3,3] sigmatropic shift)

20
reactant, positions in Å
C -1.646 -1.718 -1.061
C -1.570 -1.001 0.288
C -2.479 0.228 0.305
C -0.186 -0.612 0.570
C 0.959 -0.275 0.749
C 2.328 0.197 0.899
F 3.213 -0.707 0.334
C 2.545 1.553 0.233
C 2.126 1.557 -1.167
N 1.781 1.573 -2.270
H -1.294 -1.059 -1.853
H -1.035 -2.618 -1.067
H -2.678 -1.995 -1.272
H -1.891 -1.690 1.073
H -2.456 0.726 1.273
H -2.160 0.938 -0.456
H -3.504 -0.069 0.091
H 2.595 0.282 1.953
H 1.972 2.308 0.770
H 3.601 1.811 0.295

20
transition state, 53.5 kcal/mol above the reactant
C -1.351 -1.428 -1.535
C -1.403 -0.741 -0.173
C -2.359 0.449 -0.193
C -0.044 -0.322 0.265
C 0.773 -0.537 1.225
C 1.994 -0.143 1.691
F 3.038 -1.000 1.564
C 2.637 1.394 0.338
C 1.594 1.273 -0.525
N 0.554 0.797 -0.878
H -0.993 -0.736 -2.295
H -0.689 -2.292 -1.514
H -2.349 -1.764 -1.816
H -1.746 -1.458 0.573
H -2.423 0.919 0.787
H -2.021 1.192 -0.914
H -3.355 0.117 -0.482
H 2.090 0.451 2.590
H 2.689 2.297 0.935
H 3.585 0.961 0.048

20
product, 32.2 kcal/mol relative to the reactant
C -1.314 -1.447 -1.443
C -1.203 -0.676 -0.131
C -2.077 0.576 -0.154
C 0.233 -0.309 0.141
C 0.944 -0.793 1.132
C 1.649 -1.270 2.116
F 2.363 -2.410 2.003
C 2.422 2.438 -0.271
C 1.585 1.463 -0.520
N 0.804 0.573 -0.829
H -0.972 -0.834 -2.275
H -0.715 -2.356 -1.416
H -2.353 -1.723 -1.624
H -1.520 -1.319 0.691
H -2.008 1.125 0.785
H -1.772 1.238 -0.965
H -3.119 0.300 -0.315
H 1.737 -0.826 3.095
H 2.053 3.435 -0.089
H 3.481 2.241 -0.244

Changing bonds at start, saddle and product (Å; atoms numbered as listed): C6-C8 1.53, 2.15, 4.48; C4-N10 4.09, 1.71, 1.43


CCC(C)NOC=N → CCC(C)=N.NC=O

20
reactant, positions in Å
C 1.397 -0.217 -2.159
C 0.329 -0.940 -1.346
C -0.293 -0.114 -0.222
C -0.903 1.192 -0.694
N 0.768 0.170 0.749
O 0.212 0.798 1.908
C -0.462 -0.050 2.722
N -1.117 0.414 3.692
H 1.829 -0.890 -2.897
H 0.978 0.633 -2.694
H 2.196 0.152 -1.521
H -0.480 -1.264 -2.002
H 0.753 -1.852 -0.914
H -1.085 -0.721 0.240
H -1.650 0.998 -1.465
H -1.385 1.708 0.133
H -0.138 1.848 -1.101
H 1.173 -0.706 1.075
H -0.341 -1.104 2.459
H -1.518 -0.348 4.228

20
transition state, 31.6 kcal/mol above the reactant
C 1.124 -0.559 -2.018
C 0.143 -0.818 -0.881
C -0.155 0.423 -0.041
C -0.974 1.519 -0.711
N 0.904 0.937 0.686
O 0.661 0.581 2.536
C -0.046 -0.479 2.645
N -1.288 -0.479 2.227
H 1.319 -1.471 -2.580
H 0.733 0.184 -2.712
H 2.078 -0.190 -1.639
H -0.797 -1.201 -1.284
H 0.539 -1.593 -0.218
H -0.888 0.024 0.810
H -1.916 1.116 -1.084
H -1.190 2.303 0.010
H -0.432 1.961 -1.546
H 1.672 0.268 0.728
H 0.444 -1.392 3.008
H -1.666 -1.424 2.255

20
product, -53.7 kcal/mol relative to the reactant
C 1.572 -0.174 -2.373
C 0.566 -0.892 -1.473
C -0.374 0.065 -0.784
C -1.361 0.792 -1.646
N -0.357 0.282 0.472
O 0.924 -0.957 2.949
C 0.155 -0.408 3.717
N -0.815 0.453 3.357
H 2.280 -0.882 -2.796
H 1.076 0.334 -3.199
H 2.133 0.567 -1.805
H -0.019 -1.595 -2.072
H 1.093 -1.469 -0.714
H -0.938 0.687 2.376
H -1.985 0.078 -2.187
H -1.990 1.433 -1.037
H -0.849 1.400 -2.391
H 0.356 -0.283 0.938
H 0.198 -0.584 4.802
H -1.402 0.862 4.058

Changing bonds at start, saddle and product (Å; atoms numbered as listed): C3-H14 1.10, 1.19, 3.27; N5-O6 1.43, 1.90, 3.05; N8-H14 3.63, 1.56, 1.02


C=C[C@@H]1C[C@H](CO)C1=N → C/C=C/CC(C#N)CO

20
reactant, positions in Å
C 2.905 -1.159 1.135
C 2.025 -0.508 0.376
C 0.584 -0.855 0.281
C -0.144 -0.811 -1.097
C -1.348 -0.080 -0.442
C -1.929 1.160 -1.087
O -2.772 1.845 -0.184
C -0.428 0.202 0.724
N -0.444 1.165 1.543
H 3.940 -0.854 1.189
H 2.608 -2.019 1.721
H 2.350 0.353 -0.201
H 0.377 -1.797 0.795
H -0.340 -1.768 -1.573
H 0.382 -0.156 -1.792
H -2.144 -0.772 -0.162
H -1.108 1.805 -1.423
H -2.532 0.906 -1.959
H -2.244 2.005 0.609
H 0.396 1.171 2.120

20
transition state, 35.6 kcal/mol above the reactant
C 2.301 -0.418 1.558
C 1.937 -0.610 0.216
C 0.678 -1.167 -0.043
C -0.183 -0.906 -1.274
C -1.270 -0.145 -0.475
C -1.804 1.161 -1.036
O -2.594 1.843 -0.088
C -0.365 0.076 0.712
N -0.068 0.784 1.648
H 3.220 0.109 1.777
H 2.058 -1.211 2.262
H 2.365 0.049 -0.533
H 0.383 -2.029 0.551
H -0.528 -1.784 -1.813
H 0.327 -0.236 -1.967
H -2.096 -0.796 -0.185
H -0.962 1.778 -1.368
H -2.441 0.966 -1.897
H -2.046 1.993 0.690
H 1.225 0.378 1.838

20
product, -19.4 kcal/mol relative to the reactant
C 2.968 -1.332 1.340
C 2.067 -0.578 0.418
C 0.853 -0.983 0.045
C -0.041 -0.209 -0.871
C -1.332 0.260 -0.184
C -2.274 0.952 -1.173
O -3.482 1.365 -0.579
C -1.036 1.191 0.909
N -0.845 1.978 1.736
H 3.906 -1.584 0.843
H 2.501 -2.254 1.682
H 2.439 0.364 0.030
H 0.464 -1.922 0.430
H -0.337 -0.826 -1.722
H 0.492 0.659 -1.264
H -1.853 -0.596 0.248
H -1.750 1.789 -1.642
H -2.541 0.239 -1.950
H -3.285 2.049 0.066
H 3.220 -0.730 2.213

Bond lengths, start to saddle to product (Å; atoms in order): C3-C8 1.53, 1.79, 3.01; N9-H20 1.02, 1.37, 4.91; C1-H20 3.56, 1.37, 1.09